Calculated relative energies of isomers, kJ/mol (electronic energies, gas phase; best shapes found; from a machine-learned potential)

| isomer | energy |
|---|---|
| COC(=O)CC(=C=O)C#N | 0 |
| COC1=CC(C#N)C(=O)O1 | 13 ± 3 |
| COC(=O)/C=C(/C#N)C=O | 18 ± 3 |
| COc1cc(C#N)c(O)o1 | 39 ± 3 |

---

| isomer | energy |
|---|---|
| C=C1C=C(C)OC1 | 0 |
| C=C/C=C\C(C)=O | 5 ± 1 |
| CC(=O)C=C1CC1 | 77 ± 1 |
| C=C(O)C=C1CC1 | 122 ± 1 |
| C/C(O)=C/C1=CC1 | 156 ± 1 |
| CC(O)=C=C1CC1 | 187 ± 1 |
| C[C@]12O[C@H]1C21CC1 | 320 ± 1 |

---

| isomer | energy |
|---|---|
| C[C@]1(Cl)C[C@@H](O)NC1=O | 0 |
| CC(Cl)(CC=O)C(N)=O | 35 ± 3 |
| CC(Cl)(CC=O)C(=N)O | 96 ± 3 |
| C[C@]1(Cl)C=CO[C@]1(N)O | 101 ± 3 |

---

| isomer | energy |
|---|---|
| N#CC=C=CCC=O | 0 |
| N#CC#C/C=C/CO | 33 ± 2 |
| N#CC#CC1CCO1 | 93 ± 2 |

---

| isomer | energy |
|---|---|
| C=C1CP=C1C=O | 0 |
| C=C1CP23=C1C2O3 | 132 ± 2 |
| O=CC1=P23CC12C3 | 170 ± 2 |
| C1C2OP34=C2C13C4 | 228 ± 2 |

---

| isomer | energy |
|---|---|
| C/C=C(\C=N)SC | 0 |
| C=C/C(=C\N)SC | 1 ± 2 |
| C=C[C-](CN)[S+]=C | 157 ± 2 |